Calculated reactions and barriers (gas phase, no zero-point energy; reactants and products apart)

CCC(/C(Cl)=C(/C=O)[OH:2])=[N:1]\C>>CC/C(=C(\Cl)C(C=O)=[O:2])[NH:1]C
broken O2–H3; formed N1–H3
barrier 0.10 ± 0.03 eV, energy change -0.17 ± 0.03 eV

C=C(CP)[C:1]#[N:2].OCC1=[CH:3][CH:4]1S>>C=C(CP)/[CH:1]=[N:2]/[CH:3]1C(CO)=[C:4]1S
broken C4–H5; formed C1–H5, N2–C3
barrier 1.93 ± 0.04 eV, energy change -0.48 ± 0.04 eV

CO/C(C#N)=[NH+:2]/[S-:1]>>CO/C(C#N)=[N:2]/[SH:1]
broken N2–H3; formed S1–H3
barrier 1.56 ± 0.02 eV, energy change -0.69 ± 0.02 eV

C[O:1]/C(C#N)=[NH+:2]/[S-]>>C[OH+:1]/C(C#N)=[N:2]/[S-]
broken N2–H3; formed O1–H3
barrier 2.20 ± 0.02 eV, energy change 1.95 ± 0.02 eV

[S-]/[NH+]=[C:3](\C#[N:4])[O:2][CH3:1]>>[CH2:1]=[O:2].[S-][NH+]=[C:3]=C=[NH:4]
broken C1–H5, O2–C3; formed N4–H5
barrier 3.26 ± 0.02 eV, energy change 2.23 ± 0.02 eV

CB(C=O)N[S:1][C:2](=O)[SiH3:3]>>CB(C=O)N[S:1][SiH3:3].[O+]#[C-:2]
broken S1–C2, C2–Si3; formed S1–Si3
barrier 1.50 ± 0.03 eV, energy change -0.36 ± 0.03 eV

CB(C=O)N[S:1][C:2](=O)[SiH3:3]>>CB(C=O)N[SH:1].O=[C:2]=[SiH2:3]
broken S1–C2, Si3–H4; formed S1–H4
barrier 2.46 ± 0.03 eV, energy change 1.58 ± 0.03 eV

CB(C=O)NSC(=[O:1])[SiH3:2]>>CB(C=O)NSC([OH:1])=[SiH2:2]
broken Si2–H3; formed O1–H3
barrier 2.60 ± 0.03 eV, energy change 1.41 ± 0.03 eV

CB(NSC(=O)[SiH3:3])[CH:1]=[O:2]>>CB1NSC(=O)[SiH2:3][O:2][CH2:1]1
broken Si3–H4; formed C1–H4, O2–Si3
barrier 2.61 ± 0.03 eV, energy change -1.66 ± 0.03 eV

CB(C=O)[NH:1][S:2]C(=O)[SiH3]>>CB(C=O)[N+:1]#[SH:2]=C([O-])[SiH3]
broken N1–H3; formed S2–H3
barrier 3.43 ± 0.03 eV, energy change 1.97 ± 0.03 eV

O=[N:1]C=[C:2]=CF.O[C:3]12[N+]#[S:4]1=C2[S-]>>[O-][N+:1]1=C/[C:2](=C/F)[S:4]12#[N+][C:3](O)=C2[S-]
broken C3–S4; formed N1–S4, C2–S4
barrier 0.66 ± 0.04 eV, energy change -0.31 ± 0.04 eV

CCO[CH:1]([Cl:2])[CH2:3]F>>CCO/[CH:1]=[CH:3]\F.[ClH:2]
broken C1–Cl2, C3–H4; formed Cl2–H4
barrier 2.07 ± 0.02 eV, energy change 1.02 ± 0.02 eV

CCO[CH:1]([Cl:2])[CH2:3][F:4]>>CCO[CH:1]([CH2:3][Cl:2])[F:4]
broken C1–Cl2, C3–F4; formed C1–F4, Cl2–C3
barrier 2.25 ± 0.02 eV, energy change -0.22 ± 0.02 eV

C[CH2:1][O:2][CH:3](CF)[Cl:4]>>C[CH2:1][Cl:4].FC[CH:3]=[O:2]
broken C1–O2, C3–Cl4; formed C1–Cl4
barrier 3.13 ± 0.02 eV, energy change 0.49 ± 0.02 eV

CCO[CH:1]([Cl:2])[CH2:3]F>>CCO[CH2:1][CH:3](F)[Cl:2]
broken C1–Cl2, C3–H4; formed C1–H4, Cl2–C3
barrier 3.45 ± 0.02 eV, energy change 0.14 ± 0.02 eV

C[CH2:1][O:2][CH:3](Cl)CF>>C[CH3:1].FC[C:3](Cl)=[O:2]
broken C1–O2, C3–H4; formed C1–H4
barrier 4.08 ± 0.09 eV, energy change 0.06 ± 0.02 eV